Lowest calculated barriers found (gas phase, no zero-point energy; reactants and products apart; closed-shell steps only)

{"reactant": "CC(=O)C=O", "reactions_kcal_mol": [{"product": "C=C1OC1O", "reaction_energy": 34.5, "barrier": 59.8, "error": 0.3}, {"product": "C[C]O.[C-]#[O+]", "reaction_energy": 51.7, "barrier": 63.8, "error": 0.2, "type": "loss of carbon monoxide"}, {"product": "C=C(O)C=O", "reaction_energy": 2.2, "barrier": 71.7, "error": 0.2, "type": "[1,3] hydrogen shift"}]}

{"reactant": "CC(=S)C(C)(C)C(C)O", "reactions_kcal_mol": [{"product": "CC(C)=C(C)S.CC=O", "reaction_energy": 15.1, "barrier": 34.2, "error": 0.6, "type": "loss of acetaldehyde"}, {"product": "C=C(S)C(C)(C)C(C)O", "reaction_energy": 4.3, "barrier": 57.7, "error": 0.6, "type": "[1,3] hydrogen shift"}, {"product": "C=CC(C)(C)C(C)=S.O", "reaction_energy": 14.6, "barrier": 68.7, "error": 0.6, "type": "loss of water"}, {"product": "C[C@@H]1OS[C@@H](C)C1(C)C", "reaction_energy": 1.7, "barrier": 75.7, "error": 0.7}, {"product": "CC(=S)C(C)C.CC=O", "reaction_energy": 13.1, "barrier": 85.9, "error": 0.6, "type": "loss of acetaldehyde"}, {"product": "C.CC(=S)C(C)(C)C=O", "reaction_energy": 10.6, "barrier": 88.8, "error": 0.6, "type": "loss of methane"}]}

{"reactant": "C=CN(C)C.CC=O", "reactions_kcal_mol": [{"product": "C[C@@H]1C[C@H](N(C)C)O1", "reaction_energy": -8.7, "barrier": 25.6, "error": 0.6, "type": "[2+2] cycloaddition"}, {"product": "C=COC(C)N(C)C", "reaction_energy": -6.4, "barrier": 29.1, "error": 0.6, "type": "addition"}, {"product": "CC(O)/C=C\\N(C)C", "reaction_energy": -9.9, "barrier": 49.6, "error": 0.6, "type": "addition"}, {"product": "C=COCCN(C)C", "reaction_energy": -0.6, "barrier": 51.3, "error": 0.6, "type": "addition"}, {"product": "C/N=C/CC(C)OC", "reaction_energy": -12.4, "barrier": 71.7, "error": 0.6}, {"product": "C/N=C\\CC(C)OC", "reaction_energy": -8.7, "barrier": 78.1, "error": 0.6}]}

{"reactant": "COC/C=C/Cl.NC(F)OC=O", "reactions_kcal_mol": [{"product": "COC[C@@H](C=O)[C@@H](Cl)O[C@H](N)F", "reaction_energy": -10.4, "barrier": 56.0, "error": 0.9}, {"product": "COC(C=O)/C=C/Cl.NC(O)F", "reaction_energy": 8.2, "barrier": 77.0, "error": 0.8}]}